Computed barriers and reaction energies (electronic energies, gas phase; reactants and products apart; closed-shell steps only)

P/C=[C:2](\[OH:1])[F:3]>>PC=[C:2]=[O:1].[FH:3]
broken O1–H4, C2–F3; formed F3–H4
ΔE 7.6 ± 0.3 kcal/mol   Ea = 49.6 ± 0.3 kcal/mol

CC(C)(C)[NH:1][CH2:2][CH2:3][SiH3:4]>>CC(C)(C)[NH:1][SiH3:4].[CH2:2]=[CH2:3]
broken N1–C2, C3–Si4; formed N1–Si4
ΔE 7.3 ± 0.6 kcal/mol   Ea = 47.2 ± 0.6 kcal/mol

C[C:2](C)([CH3:1])[NH:3]CC[SiH3]>>C[C:2](C)=[CH2:1].[SiH3]CC[NH2:3]
broken C1–H4, C2–N3; formed N3–H4
ΔE 19.0 ± 0.6 kcal/mol   Ea = 72.2 ± 0.6 kcal/mol

CC(C)(C)N[CH2:1][CH2:2][SiH3:3]>>CC(C)(C)N[CH3:1].[CH2:2]=[SiH2:3]
broken C1–C2, Si3–H4; formed C1–H4
ΔE 43.7 ± 0.6 kcal/mol   Ea = 82.9 ± 0.6 kcal/mol

C[C:2](C)([CH3:1])[NH:3]CC[SiH3]>>C[C:2](C)=[N:3]CC[SiH3].[CH4:1]
broken C1–C2, N3–H4; formed C1–H4
ΔE 12.9 ± 0.6 kcal/mol   Ea = 84.6 ± 2.1 kcal/mol

CC(C)(NC[CH2:2][SiH3:3])[CH3:1]>>CC(C)(NC[CH3:2])[CH2:1][SiH3:3]
broken C1–H4, C2–Si3; formed C1–Si3, C2–H4
ΔE 1.7 ± 0.6 kcal/mol   Ea = 91.7 ± 0.6 kcal/mol

CC(C)(C)[NH:1][CH2:2][CH2:3][SiH3]>>CC(C)(C)[N:1]=[CH2:2].[SiH3][CH3:3]
broken N1–H4, C2–C3; formed C3–H4
ΔE 16.7 ± 0.6 kcal/mol   Ea = 103.4 ± 0.6 kcal/mol

C=C/C(=[CH:1]/C)[C:2](=C)[CH:3](C)[OH:4]>>C=CC([CH2:1]C)=[C:2]=C.C[CH:3]=[O:4]
broken C2–C3, O4–H5; formed C1–H5
ΔE 26.2 ± 0.4 kcal/mol   Ea = 53.4 ± 0.4 kcal/mol

C=C(/C(=C\C)[CH:2]=[CH2:1])C(C)[OH:3]>>C=C1/C(=C\C)[C@H:2]([CH3:1])[O:3][C@@H]1C
broken O3–H4; formed C1–H4, C2–O3
ΔE -11.2 ± 0.4 kcal/mol   Ea = 57.5 ± 0.4 kcal/mol

C=C(/C(=C\C)[CH:2]=[CH2:1])C(C)[OH:3]>>C=C1/C(=C\C)[CH2:2][CH2:1][O:3]C1C
broken O3–H4; formed C1–O3, C2–H4
ΔE -9.8 ± 0.4 kcal/mol   Ea = 67.0 ± 0.5 kcal/mol

C=C/C(=C/[CH3:1])C(C(C)O)=[CH2:2]>>C=CC(C=[CH2:1])=C(C(C)O)[CH3:2]
broken C1–H3; formed C2–H3
ΔE 4.1 ± 0.4 kcal/mol   Ea = 68.9 ± 2.0 kcal/mol

CNCC1(C)[BH2-:1][NH2+:2]1>>CNCC1(C)[BH:1][NH:2]1.[H:3][H:4]
broken B1–H3, N2–H4; formed H3–H4
ΔE 34.7 ± 0.5 kcal/mol   Ea = 55.3 ± 0.5 kcal/mol

CPCC[SH:3].O=[C:1]1CO[O:2]1>>CPCC[S:3][C:1](=O)CO[OH:2]
broken C1–O2, S3–H4; formed C1–S3, O2–H4
ΔE -15.3 ± 0.7 kcal/mol   Ea = 39.0 ± 0.7 kcal/mol

C1OO[C:2]1=[O:1].CPCC[SH:3]>>CPCC[S:3][C:2]1([OH:1])COO1
broken S3–H4; formed O1–H4, C2–S3
ΔE 1.0 ± 0.7 kcal/mol   Ea = 43.2 ± 0.7 kcal/mol

C[PH:3]CCS.O=[C:1]1CO[O:2]1>>C[P:3](CCS)[O:2]OC[CH:1]=O
broken C1–O2, P3–H4; formed C1–H4, O2–P3
ΔE -18.9 ± 0.7 kcal/mol   Ea = 52.8 ± 0.7 kcal/mol

C1OO[C:2]1=[O:1].C[PH:3]CCS>>C[P:3](CCS)[O:1][CH:2]1COO1
broken P3–H4; formed O1–P3, C2–H4
ΔE -11.5 ± 0.7 kcal/mol   Ea = 58.8 ± 0.7 kcal/mol

C=[B-]1C[C:1](=O)[O+:2]=C1F>>C=[B-](C[C:1]#[O+])C(F)=[O:2]
broken C1–O2
ΔE 5.7 ± 0.6 kcal/mol   Ea = 7.0 ± 0.6 kcal/mol

O=[C:1]1[CH2:2][B-](=[CH2:3])C(F)=[O+:4]1>>O=[C:1]=[CH:2]B(C(F)=[O:4])[CH3:3]
broken C1–O4, C2–H5; formed C3–H5
ΔE -33.7 ± 0.6 kcal/mol   Ea = 29.9 ± 0.6 kcal/mol

C=[B-]1C(F)=[O+]C(=[O:1])[CH2:2]1>>C=[B-]1C(F)=[O+]C([OH:1])=[CH:2]1
broken C2–H3; formed O1–H3
ΔE 17.3 ± 0.6 kcal/mol   Ea = 79.8 ± 0.6 kcal/mol